Calculated reactions (gas phase, no zero-point energy)

reaction, barrier (kJ/mol)
OCc1ccc(C2CO2)s1>>O=CCc1ccc(CO)s1,206 ± 9
OCc1ccc(C2CO2)s1>>CC(=O)c1ccc(CO)s1,270 ± 9
OCc1ccc(C2CO2)s1>>O=C/C=C1\CC=C(CO)S1,305 ± 9
OCc1ccc(C2CO2)s1>>OCC12C=CC(=CCO1)S2,331 ± 3
OCc1ccc(C2CO2)s1>>C=O.c1csc(C2CO2)c1,342 ± 9